Loss of hydrogen, calculated reaction energy and barrier (gas phase, electronic energies; products apart; closed-shell steps only)

(reaction energy, barrier; kcal/mol)
OC(F)F | O=C(F)F.[H][H] | 22.7 ± 0.3 | 89.9 ± 0.3
FC1CCC=C1Br | FC1=C(Br)C=CC1.[H][H] | 36.1 ± 0.5 | 68.9 ± 0.5
CCN(CC)[SiH](Cl)CCCS | CCN(CC)[Si]1(Cl)CCCS1.[H][H] | -6.0 ± 0.8 | 46.7 ± 0.8
FC1=NC(OS)CN1 | FC1=NCC(OS)=N1.[H][H] | 26.1 ± 0.6 | 71.2 ± 0.6
OC1CC(=S)C1 | O=C1CC(=S)C1.[H][H] | 23.4 ± 0.4 | 91.3 ± 0.4
[BH3-][NH+]1CC1c1ccco1 | BNC(=C)c1ccco1.[H][H] | -11.9 ± 0.6 | 65.2 ± 0.8
C=C/C(CC)=C(/F)S | C=C=C(CC)C(F)=S.[H][H] | 38.1 ± 0.6 | 63.8 ± 0.6
CC(=O)OCCO | CC(=O)OCC=O.[H][H] | 27.5 ± 0.3 | 93.9 ± 0.4
CSNC(O)O | CSNC(=O)O.[H][H] | 2.5 ± 0.4 | 75.7 ± 0.4
C=C(O)C(F)(Cl)C[SiH2]C | C=C1O[Si@@H](C)C[C@]1(F)Cl.[H][H] | -11.2 ± 0.6 | 43.1 ± 0.6
C=C(CC)CBC | C=C1CCB(C)C1.[H][H] | 11.0 ± 0.5 | 34.3 ± 0.5
CC(N)OCO | CC(=N)OCO.[H][H] | 17.4 ± 0.4 | 95.5 ± 0.5